Calculated reaction path (electronic energies, gas phase; machine-learned potential, ±3 kJ/mol)

CP(C)C(N)(O)CCCO → CP(C)C(=O)CCCO.N (loss of ammonia)

Reactant (Å):
C 1.085 2.718 -1.366
P -0.223 1.529 -0.877
C -0.738 2.301 0.705
C 0.868 0.148 -0.192
N 1.473 -0.492 -1.350
O 1.926 0.621 0.625
C 0.078 -0.794 0.712
C -1.184 -1.379 0.096
C -1.753 -2.510 0.934
O -0.874 -3.623 1.024
H 1.682 2.292 -2.170
H 1.731 2.980 -0.527
H 0.610 3.625 -1.737
H 0.106 2.395 1.388
H -1.140 3.291 0.490
H -1.526 1.718 1.178
H 0.785 -0.683 -2.065
H 1.897 -1.372 -1.074
H 2.595 0.961 0.023
H -0.172 -0.266 1.634
H 0.757 -1.605 0.990
H -0.978 -1.757 -0.911
H -1.952 -0.609 -0.020
H -1.903 -2.178 1.961
H -2.725 -2.821 0.541
H -0.821 -4.027 0.156

Transition state (Å), 165 kJ/mol above it:
C 0.906 2.713 -1.443
P -0.369 1.546 -0.826
C -0.814 2.428 0.720
C 0.803 0.302 0.003
N 1.623 -0.416 -1.120
O 1.876 0.829 0.642
C 0.052 -0.748 0.814
C -1.112 -1.442 0.117
C -1.625 -2.628 0.915
O -0.655 -3.665 1.028
H 1.352 2.353 -2.371
H 1.683 2.847 -0.690
H 0.424 3.664 -1.665
H 0.081 2.585 1.323
H -1.263 3.387 0.465
H -1.545 1.856 1.289
H 1.475 -0.092 -2.069
H 1.593 -1.429 -1.077
H 2.418 0.131 -0.441
H -0.296 -0.247 1.719
H 0.790 -1.485 1.144
H -0.814 -1.791 -0.878
H -1.933 -0.742 -0.047
H -1.848 -2.320 1.936
H -2.547 -3.014 0.475
H -0.653 -4.159 0.208

Product (Å), at -11 kJ/mol:
C 1.048 3.412 -0.396
P -0.337 2.217 -0.385
C -1.134 2.592 1.229
C 0.626 0.686 0.021
N 1.612 -2.467 -1.577
O 1.741 0.538 -0.449
C -0.058 -0.429 0.772
C -1.154 -1.062 -0.097
C -1.497 -2.471 0.363
O -0.379 -3.328 0.382
H 1.758 3.102 -1.159
H 1.559 3.456 0.565
H 0.667 4.400 -0.652
H -0.427 2.602 2.058
H -1.594 3.576 1.148
H -1.927 1.874 1.434
H 1.412 -2.293 -2.553
H 2.381 -3.123 -1.555
H 1.956 -1.591 -1.191
H -0.490 -0.057 1.703
H 0.694 -1.177 1.011
H -0.811 -1.108 -1.134
H -2.057 -0.448 -0.093
H -1.889 -2.448 1.383
H -2.287 -2.869 -0.283
H 0.193 -3.121 -0.378

Changing bonds at start, saddle and product (Å; atoms numbered as listed): C4-N5 1.45, 1.56, 3.67; O6-H19 0.96, 1.40, 2.26; N5-H19 2.29, 1.18, 1.02